Lowest calculated barriers found (gas phase, electronic energies; reactants and products apart; closed-shell steps only; machine-learned potential)

# C[C@@H]1C[C@H]([C@](C)(N)CNO)O1

| product | barrier (kJ/mol) | reaction energy (kJ/mol) |
|---|---|---|
| C[C@@H]1C[C@H]([C@](C)(N)C=N)O1.O | 250 ± 3 | -109 ± 3 |
| C[C@@H]1C[C@H]([C@](C)(N)/C=[NH+]/[O-])O1.[H][H] | 269 ± 3 | 137 ± 3 |

# N=CCC(=O)O.Nc1ccccc1

| product | barrier (kJ/mol) | reaction energy (kJ/mol) |
|---|---|---|
| N=C1C=CC=C[C@@H]1[C@H](N)CC(=O)O | 156 ± 4 | 24 ± 4 |
| NC1=C[C@@H]2C=C[C@H]1N[C@@H]2CC(=O)O | 172 ± 4 | 58 ± 4 |
| N=CCC(O)(O)C1C=CC=CC1=N | 207 ± 4 | 106 ± 4 |
| N=CCC(=O)OC1CC=CC=C1N | 213 ± 4 | 73 ± 4 |
| N=C1C=CC=CC1NCCC(=O)O | 235 ± 4 | 61 ± 4 |
| N=C/C=C(\O)OC1C=CC(N)=CC1 | 256 ± 4 | 167 ± 4 |
| NC1=CC=CCC1/N=C\CC(=O)O | 281 ± 4 | 60 ± 4 |
| N=CC[C@@H](O)O[C@H]1C=CC=CC1=N | 324 ± 4 | 168 ± 4 |

# C=P.N=CCCCl

| product | barrier (kJ/mol) | reaction energy (kJ/mol) |
|---|---|---|
| CPN/C=C/CCl | 89 ± 2 | -133 ± 2 |
| C=PNCCCCl | 152 ± 2 | -132 ± 2 |

# N=C(CF)CC(F)F

| product | barrier (kJ/mol) | reaction energy (kJ/mol) |
|---|---|---|
| F.N=C(/C=C/F)CF | 284 ± 2 | 91 ± 2 |
| N/C(=C\C(F)F)CF | 289 ± 2 | 11 ± 2 |
| CF.N#CCC(F)F | 377 ± 2 | 44 ± 2 |
| N/C(=C/C(F)F)CF | 378 ± 2 | 19 ± 2 |
| N=C(CF)C(F)CF | 435 ± 2 | 46 ± 2 |
| CC(F)F.N#CCF | 437 ± 2 | 46 ± 2 |

# N=CCCO

| product | barrier (kJ/mol) | reaction energy (kJ/mol) |
|---|---|---|
| C=CN.C=O | 197 ± 2 | 100 ± 2 |
| NC1CCO1 | 279 ± 1 | 40 ± 1 |
| C=CC=N.O | 287 ± 2 | 51 ± 1 |
| N[C@@H]1C[C@H]1O | 345 ± 2 | 63 ± 1 |
| C=C.N=CO | 345 ± 1 | 61 ± 1 |
| C=CO.C=N | 352 ± 8 | 117 ± 1 |
| C=O.CC=N | 399 ± 2 | 88 ± 1 |
| N=CCC=O.[H][H] | 409 ± 2 | 119 ± 1 |
| C#N.CCO | 442 ± 2 | 48 ± 2 |

# CC1=[BH-]C=C=[NH+]1.CC1C=CC1=N

| product | barrier (kJ/mol) | reaction energy (kJ/mol) |
|---|---|---|
| CC1=[NH+][C@@]2(C=[BH-]1)[C@@H]1[C@@H](C)C(=N)[C@@H]12 | -10 ± 4 | -268 ± 4 |

# CC(=O)OC(=N)CC#N

| product | barrier (kJ/mol) | reaction energy (kJ/mol) |
|---|---|---|
| CC(=O)O.N#CCC#N | 108 ± 3 | 26 ± 3 |
| CC(=O)O.N#CC=C=N | 184 ± 3 | 105 ± 3 |
| C=C=O.N#CCC(N)=O | 234 ± 3 | 68 ± 3 |

# C[C@@H]1C(=C=S)[C@H](S)[C@H]1[SiH2]O

| product | barrier (kJ/mol) | reaction energy (kJ/mol) |
|---|---|---|
| C[C@H](C#CS)[C@@H](C=S)[SiH2]O | 135 ± 3 | 35 ± 3 |
| C[C@H]1[C@H]([SiH2]O)[C@H]2S[C@]21C=S | 182 ± 9 | -24 ± 3 |
| C=C[C@H]([SiH2]O)[C@@H](S)C#CS | 184 ± 3 | 64 ± 3 |
| C[C@H](C=C=S)[C@@H](C=S)[SiH2]O | 187 ± 3 | -21 ± 3 |
| CC(C[SiH2]O)C(=C=S)C=S | 284 ± 3 | -42 ± 3 |

# C=C(Cl)C(F)Br.C=C1CSP1C

| product | barrier (kJ/mol) | reaction energy (kJ/mol) |
|---|---|---|
| CP1SC=C1C[C@@](C)(Cl)[C@@H](F)Br | 135 ± 4 | -141 ± 4 |
| CP1SCC1(C)C/C(Cl)=C(\F)Br | 155 ± 4 | -96 ± 4 |

# CC(=N)B(O)O.c1ccoc1

| product | barrier (kJ/mol) | reaction energy (kJ/mol) |
|---|---|---|
| C[C@@]1(B(O)O)N[C@H]2C=C[C@@H]1O2 | 99 ± 3 | -2 ± 3 |
| C=C(NC1C=COC1)B(O)O | 196 ± 3 | 16 ± 3 |
| C=C(NC1CC=CO1)B(O)O | 198 ± 3 | -4 ± 3 |

# COC(C)=N

| product | barrier (kJ/mol) | reaction energy (kJ/mol) |
|---|---|---|
| CNC(C)=O | 242 ± 1 | -67 ± 1 |
| CC#N.CO | 270 ± 1 | 51 ± 2 |
| C=C(N)OC | 301 ± 1 | 52 ± 2 |
| CC1(N)CO1 | 328 ± 8 | 67 ± 1 |
| C=C=N.CO | 342 ± 1 | 167 ± 1 |
| C=O.C[C]N | 382 ± 1 | 259 ± 2 |
| C.COC#N | 448 ± 2 | 110 ± 2 |

# CC(=N)C(C)C.c1ccncc1

| product | barrier (kJ/mol) | reaction energy (kJ/mol) |
|---|---|---|
| CC(C)[C@@]1(C)N[C@H]2C=C[C@@H]1C=N2 | 160 ± 4 | 43 ± 4 |